Easiest reactions found, calculated (gas phase, no zero-point energy; products apart; closed-shell steps only; ±0.5 kcal/mol)

Reactions of NC1CCN=C1Cl
  ClC1=CCC=N1.N   ΔE = 15.9 kcal/mol; Ea = 60.9 kcal/mol
  NC1=C(Cl)N=CC1.[H][H]   ΔE = 31.4 kcal/mol; Ea = 63.8 kcal/mol
  N=CCC/N=C/Cl   ΔE = 18.8 kcal/mol; Ea = 77.3 kcal/mol
  N=CCCN[C]Cl   ΔE = 39.7 kcal/mol; Ea = 77.8 kcal/mol
  Cl[C@]12NCC[C@H]1N2   ΔE = 23.1 kcal/mol; Ea = 81.3 kcal/mol
  CC/N=C(/Cl)C=N   ΔE = 18.1 kcal/mol; Ea = 104.3 kcal/mol

Reactions of CC1(C(=O)Cl)CNC1
  C=NC/C(C)=C(\O)Cl   ΔE = 8.8 kcal/mol; Ea = 40.1 kcal/mol
  CC1(Cl)CNCC1=O   ΔE = -12.0 kcal/mol; Ea = 68.3 kcal/mol
  CC1(Cl)CNC1.[C-]#[O+]   ΔE = 10.0 kcal/mol; Ea = 77.3 kcal/mol